Loss of water: 25 computed examples (gas phase, electronic energies; products apart; closed-shell steps only)

reaction energy, barrier in kcal/mol
- O=C(O)C1=C(O)N[C@H]1[C@@H](F)S → O.O=C=C1C(=O)N[C@H]1[C@@H](F)S: 19.3 ± 0.8, 22.6 ± 0.8
- N=C1CCC(O)(S)S1 → N=C1CCC(=S)S1.O: 5.4 ± 0.6, 39.1 ± 0.6
- CC(O)(O)/C(N)=C\N → CC(=O)/C(N)=C\N.O: 0.8 ± 0.6, 41.3 ± 0.6
- CCC1(C)SC1(O)O → CCC1(C)SC1=O.O: 7.7 ± 0.6, 48.6 ± 0.6
- CC1(O)NOCO1 → CC1=NOCO1.O: 3.3 ± 0.5, 49.3 ± 0.5
- NC(O)(S)CCNO → N=C(S)CCNO.O: 8.1 ± 0.6, 55.1 ± 0.6
- C=C(CNO)ONCC → C=C(C=N)ONCC.O: -28.2 ± 0.6, 59.3 ± 0.6
- C[C@H]1CCN(O)[C@@]1(F)Cl → C[C@H]1CC=N[C@@]1(F)Cl.O: -24.8 ± 0.6, 60.5 ± 0.6
- NC(O)(S)CCNO → N=CCC(N)(O)S.O: -23.8 ± 0.6, 61.9 ± 0.6
- C[C@H]1B(O)[C@H]1CNO → C[C@H]1B(O)[C@H]1C=N.O: -26.0 ± 0.6, 62.0 ± 0.6
- C=C(N)C(C)(C)C(N)(O)F → C=C(N)C(C)(C)C(=N)F.O: 16.9 ± 0.7, 63.7 ± 0.7
- NC(=S)C(O)=S → N=C1SC1=S.O: 48.2 ± 0.4, 63.9 ± 0.4
- NNC1(O)CN1 → N/N=C1\CN1.O: 21.0 ± 0.4, 68.1 ± 0.4
- C/C=C(\CO)N=N → C=CC(=C)N=N.O: 15.2 ± 0.5, 68.7 ± 0.5
- N#Cc1ccc(C(Cl)CO)cc1 → C=C(Cl)c1ccc(C#N)cc1.O: 11.6 ± 0.8, 70.1 ± 0.8
- OCC(Cl)C(F)F → C=C(Cl)C(F)F.O: 15.0 ± 0.5, 70.1 ± 0.5
- CCC(C)(O)/C(C)=C(/C)CCl → C/C=C(C)/C(C)=C(/C)CCl.O: 10.6 ± 0.8, 71.0 ± 0.8
- OC[C@H](Cl)[C@@H]1CO1 → C=C(Cl)C1CO1.O: 12.0 ± 0.5, 71.8 ± 0.5
- N#CCC(Cl)CO → C=C(Cl)CC#N.O: 12.8 ± 0.5, 72.0 ± 0.5
- CCC1=NNC1(C)O → CCC1=NN=C1C.O: 35.3 ± 0.6, 72.9 ± 0.6
- CO/C(O)=C/C(O)O → COC(O)=C=CO.O: 36.4 ± 0.3, 74.7 ± 0.3
- OCC(Cl)Cc1ccccc1 → C=C(Cl)Cc1ccccc1.O: 12.5 ± 0.8, 75.1 ± 0.8
- OCC(Cl)OC(F)(F)F → C=C(Cl)OC(F)(F)F.O: 16.7 ± 0.6, 75.4 ± 0.6
- C#CCC(Cl)CO → C#CCC(=C)Cl.O: 12.6 ± 0.5, 75.5 ± 0.5
- C=C(O)C(S)NC → C#CC(S)NC.O: 34.7 ± 0.5, 84.1 ± 0.5